Calculated reaction energies (gas phase, electronic energies; products apart; ±0.03 eV)

**C[C@@H]1SN[C@]1(C)N**

| product | reaction energy (eV) | kind |
|---|---|---|
| CC(=N)C(C)SN | -0.30 |  |
| CC(=N)N.CC=S | -0.01 | retro-[2+2] cycloaddition |

---

**C=N/C(C)=C(/CC)SC**

| product | reaction energy (eV) | kind |
|---|---|---|
| C=[S+][C-](CC)/C(C)=N\C | 1.28 | [1,6] hydrogen shift |
| CC/N=C(/C)C(=S)CC | -0.29 | [1,5] shift of a group |
| C=[N+](C)/C(C)=C(\[S-])CC | 0.74 | [1,4] shift of a group |
| CCC1SCCN=C1C | -0.92 |  |
| C/C=C(SC)\C(C)=N\C | -0.11 | [1,5] hydrogen shift |

---

**C=C=C(C)CN=C**

| product | reaction energy (eV) | kind |
|---|---|---|
| C=NCCC#CC | -0.08 | [3,3] sigmatropic shift |
| C#N.C=CC(=C)C | -0.58 | loss of hydrogen cyanide |
| C=C1CNCC1=C | -1.04 |  |